Computed reactions, easiest found (gas phase, no zero-point energy; products apart, ions in contact; from a machine-learned potential)

# CC(OC(F)(F)F)OS(C)(=O)=O
  C=COC(F)(F)F.CS(=O)(=O)O   activation energy 50.5 ± 0.8 kcal/mol, ΔE = +21.2 ± 0.8 kcal/mol
  C=COS(C)(=O)=O.OC(F)(F)F   activation energy 50.8 ± 0.8 kcal/mol, ΔE = +21.7 ± 0.8 kcal/mol
  CC=O.CS(=O)(=O)OC(F)(F)F   activation energy 65.9 ± 0.8 kcal/mol, ΔE = +18.8 ± 0.8 kcal/mol
  C=S(=O)(O)OC(C)OC(F)(F)F   activation energy 69.5 ± 0.8 kcal/mol, ΔE = +48.9 ± 0.8 kcal/mol


# CS(=O)(=O)OCCCN
  C=CCN.CS(=O)(=O)O   activation energy 45.7 ± 0.7 kcal/mol, ΔE = +17.4 ± 0.6 kcal/mol
  C=S(=O)(O)OCCCN   activation energy 69.0 ± 0.6 kcal/mol, ΔE = +49.6 ± 0.6 kcal/mol
  CS1(=O)(O)OC1CCN   activation energy 82.2 ± 0.6 kcal/mol, ΔE = +62.9 ± 0.8 kcal/mol
  CS1(=O)(O)OCCC1N   activation energy 88.3 ± 0.6 kcal/mol, ΔE = +46.1 ± 0.6 kcal/mol
  C=N.CCOS(C)(=O)=O   activation energy 89.4 ± 2.1 kcal/mol, ΔE = +21.8 ± 0.6 kcal/mol


# CC(=O)NCCOS(C)(=O)=O
  CC1=[NH+]CCO1.CS(=O)(=O)[O-]   activation energy 34.2 ± 0.8 kcal/mol, ΔE = +4.4 ± 0.8 kcal/mol
  C=S(=O)(O)OCCNC(C)=O   activation energy 70.0 ± 0.8 kcal/mol, ΔE = +50.4 ± 0.8 kcal/mol
  CC(=O)N1CCOS1(C)(=O)O   activation energy 70.4 ± 0.9 kcal/mol, ΔE = +57.7 ± 0.8 kcal/mol
  C/C(O)=N/CCOS(C)(=O)=O   activation energy 74.1 ± 0.8 kcal/mol, ΔE = +16.7 ± 0.8 kcal/mol
  C=COS(C)(=O)=O.CC(N)=O   activation energy 77.7 ± 0.8 kcal/mol, ΔE = +24.8 ± 0.8 kcal/mol
  C=C=O.CS(=O)(=O)OCCN   activation energy 81.6 ± 0.8 kcal/mol, ΔE = +44.2 ± 0.8 kcal/mol
  C.CS(=O)(=O)OCCN=C=O   activation energy 88.9 ± 0.8 kcal/mol, ΔE = +18.6 ± 0.8 kcal/mol


# CC(Cl)OS(C)(=O)=O
  C=CCl.CS(=O)(=O)O   activation energy 47.1 ± 0.6 kcal/mol, ΔE = +20.3 ± 0.6 kcal/mol
  C=COS(C)(=O)=O.Cl   activation energy 47.4 ± 0.6 kcal/mol, ΔE = +23.7 ± 0.6 kcal/mol
  CC=O.CS(=O)(=O)Cl   activation energy 63.9 ± 0.6 kcal/mol, ΔE = +18.0 ± 0.6 kcal/mol
  C=S(=O)(O)OC(C)Cl   activation energy 69.4 ± 0.6 kcal/mol, ΔE = +47.8 ± 0.6 kcal/mol
  CS(=O)(=O)OCCCl   activation energy 74.9 ± 0.6 kcal/mol, ΔE = +4.6 ± 0.6 kcal/mol
  CC(=O)Cl.C[SH](=O)=O   activation energy 89.7 ± 0.6 kcal/mol, ΔE = +17.5 ± 0.6 kcal/mol


# CS(=O)(=O)OCCC1CO1
  C=CC1CO1.CS(=O)(=O)O   activation energy 46.6 ± 0.7 kcal/mol, ΔE = +16.1 ± 0.7 kcal/mol
  CS(=O)(=O)OCCCC=O   activation energy 63.5 ± 2.1 kcal/mol, ΔE = -23.0 ± 0.7 kcal/mol
  CC(=O)CCOS(C)(=O)=O   activation energy 64.8 ± 2.1 kcal/mol, ΔE = -30.1 ± 0.7 kcal/mol
  C=S(=O)(O)OCCC1CO1   activation energy 69.1 ± 0.7 kcal/mol, ΔE = +46.3 ± 0.7 kcal/mol
  C[SH](=O)=O.O=CCC1CO1   activation energy 98.8 ± 0.7 kcal/mol, ΔE = +28.3 ± 0.7 kcal/mol


# CS(=O)(=O)OCCC1CC1
  C=CC1CC1.CS(=O)(=O)O   activation energy 45.9 ± 0.7 kcal/mol, ΔE = +15.3 ± 0.7 kcal/mol
  C=S(=O)(O)OCCC1CC1   activation energy 68.2 ± 0.7 kcal/mol, ΔE = +48.8 ± 0.7 kcal/mol
  CC/C=C\COS(C)(=O)=O   activation energy 80.9 ± 2.1 kcal/mol, ΔE = -4.9 ± 0.7 kcal/mol


# CC(Br)OS(C)(=O)=O
  Br.C=COS(C)(=O)=O   activation energy 43.8 ± 0.6 kcal/mol, ΔE = +24.9 ± 0.6 kcal/mol
  C=CBr.CS(=O)(=O)O   activation energy 48.1 ± 0.6 kcal/mol, ΔE = +20.3 ± 0.6 kcal/mol
  CC=O.CS(=O)(=O)Br   activation energy 55.7 ± 0.6 kcal/mol, ΔE = +17.1 ± 0.6 kcal/mol
  C=S(=O)(O)OC(C)Br   activation energy 69.3 ± 0.6 kcal/mol, ΔE = +47.5 ± 0.6 kcal/mol
  CS(=O)(=O)OCCBr   activation energy 69.8 ± 0.7 kcal/mol, ΔE = +3.5 ± 0.6 kcal/mol


# CP(C)CCOS(C)(=O)=O
  C=CP(C)C.CS(=O)(=O)O   activation energy 42.0 ± 0.8 kcal/mol, ΔE = +16.2 ± 0.7 kcal/mol
  C=S(=O)(O)OCCP(C)C   activation energy 68.3 ± 0.7 kcal/mol, ΔE = +48.7 ± 0.7 kcal/mol
  CP(C)CC1OS1(C)(=O)O   activation energy 79.9 ± 0.7 kcal/mol, ΔE = +58.4 ± 0.8 kcal/mol